Loss of hydrogen sulfide: 10 computed examples (gas phase, no zero-point energy; products apart; closed-shell steps only; machine-learned potential, ±3 kJ/mol)

(barrier, reaction energy; kJ/mol)
CC/C(=N/C)C(S)OC | C=N/C(=C\OC)CC.S | 260 | 90
C=C(C)[C@H](O)[C@@H](S)CS | C=C(C)C(O)C(=C)S.S | 315 | 87
C#CCOC(C)(C)S | C#CCOC(=C)C.S | 228 | 77
C=C(C)C=C(S)S | C=C(C)C=C=S.S | 177 | 78
C[C@](O)(S)[C@@]1(Br)CCCO1 | CC(=O)C1(Br)CCCO1.S | 207 | 36
OC1(S)COC=C(Br)S1 | O=C1COC=C(Br)S1.S | 182 | 20
COC(N)(S)C(C)(S)S | COC(N)(S)C(C)=S.S | 170 | 69
CC1=C(C(C)(C)S)SCC1C | C=C1C(=C(C)C)SCC1C.S | 204 | 74
C[C@](O)(S)[C@@]1(Br)CCCO1 | C=C(O)C1(Br)CCCO1.S | 260 | 84
CC1CN/C(=N\CS)C1 | C=NC1=NCC(C)C1.S | 128 | 96